Calculated relative energies of isomers, kcal/mol (gas phase, no zero-point energy; best shapes found; machine-learned potential)

| isomer | energy |
|---|---|
| CC(=O)CCN(C)[N+](=O)[O-] | 0.0 |
| C/N=[N+](\[O-])OCCC(C)=O | 12.4 ± 0.7 |
| CO/[N+]([O-])=N/CCC(C)=O | 12.9 ± 0.7 |
| C/C(CCN(C)N=O)=[O+]/[O-] | 62.5 ± 0.7 |

| isomer | energy |
|---|---|
| C/C(=N\SCCO)C(N)=O | 0.0 |
| C/C(=N\SCCO)C(=N)O | 16.3 ± 0.7 |
| CC1=NSCCOC1(N)O | 19.8 ± 0.7 |
| C/C(=N/SCC=O)C(N)O | 23.4 ± 0.7 |
| C/C(=N/OCCS)C(=N)O | 43.3 ± 0.7 |
| C/C(=C(/N)O)N1OCCS1 | 60.8 ± 0.7 |
| C/C(=C(/[NH3+])[O-])N1OCCS1 | 78.8 ± 0.7 |

| isomer | energy |
|---|---|
| CCO/C([SiH3])=C(/Cl)C(=O)F | 0.0 |
| CCO/C(F)=C(/Cl)C(=O)[SiH3] | 10.1 ± 0.7 |
| CC[OH+]C(=[SiH2])/C(Cl)=C(/[O-])F | 61.0 ± 0.8 |

| isomer | energy |
|---|---|
| COC1(Br)CCCC1=N | 0.0 |
| CCCC(Br)(C#N)OC | 4.0 ± 0.6 |
| CO[C@@H]1C(=N)CC[C@@H]1Br | 4.4 ± 0.6 |

| isomer | energy |
|---|---|
| CC(C)C(O)CO[SiH2]F | 0.0 |
| CC(CF)CCO[SiH2]O | 14.3 ± 0.6 |
| C[C@@H](CF)[C@@H](O)CO[SiH3] | 58.0 ± 0.6 |

| isomer | energy |
|---|---|
| Cc1ccnc(Br)c1N | 0.0 |
| CC1=CCN=C(Br)C1=N | 24.9 ± 0.6 |
| C=C1C=CNC(Br)=C1N | 25.3 ± 0.6 |
| CC1C=CN=C(Br)C1=N | 31.0 ± 0.6 |
| C[C@@]12C=CN=C(Br)[C@@H]1N2 | 46.0 ± 0.6 |

| isomer | energy |
|---|---|
| O=C1C=CCP1F | 0.0 |
| O=C1[C@@H]2C[C@@H]2P1F | 21.6 ± 0.5 |
| O=C=CC/C=P\F | 22.2 ± 0.5 |
| O=CP(F)C1C=C1 | 59.9 ± 0.5 |
| OC1=C2CC2P1F | 73.0 ± 0.5 |

| isomer | energy |
|---|---|
| CN(N)C(=O)S | 0.0 |
| CN(N)C(O)=S | 0.3 ± 0.4 |
| C/N=C(\O)SN | 0.5 ± 0.4 |
| CS/C(O)=N/N | 6.6 ± 0.4 |
| C[NH+](N)C(=O)[S-] | 11.4 ± 0.4 |
| CC(O)(S)N=N | 15.8 ± 0.4 |

| isomer | energy |
|---|---|
| C=C[C@@]1(C)C(=C)CC[C@H]1C | 0.0 |
| C=C=C(C)C1(C)CCCC1 | 10.7 ± 0.4 |
| C=C=C(C)C(=C)CCCC | 22.7 ± 0.4 |
| C#C/C(C)=C(\C)CCCC | 23.3 ± 0.4 |

| isomer | energy |
|---|---|
| C=CCC[S-] | 0.0 |
| [S-]CC1CC1 | 6.7 ± 0.4 |
| [CH2-]C1CSC1 | 46.0 ± 0.4 |
| S[CH-]C1CC1 | 49.2 ± 0.4 |
| [CH2-]C/C=C/S | 53.9 ± 0.4 |
| SC[C-]1CC1 | 55.1 ± 0.4 |